Loss of acetaldehyde: 12 computed examples (gas phase, no zero-point energy; products apart; closed-shell steps only)

(barrier, reaction energy; eV)
C[C@H](Cl)C[C@](F)(CO)[C@H](C)O | CC=O.C[C@H](Cl)C[C@H](F)CO | 4.17 ± 0.03 | 0.66 ± 0.03
C[C@H](O)[C@H](C)/C=C/SF | CC/C=C/SF.CC=O | 3.86 ± 0.03 | 0.67 ± 0.03
C[C@H](O)[C@@H]1SC[C@@]1(C)N | CC1(N)CSC1.CC=O | 4.20 ± 0.03 | 0.78 ± 0.03
C=C[C@](O)(C(=S)Cl)[C@H](C)O | C=C/C(O)=C(/S)Cl.CC=O | 0.99 ± 0.03 | 0.67 ± 0.03
C[C@@H]([C@@H](C)O)[C@H](O)Br | CC=O.CCC(O)Br | 4.04 ± 0.03 | 0.60 ± 0.02
C=COC1NC(C)=C1C | CC1=C(C)N=C1.CC=O | 2.21 ± 0.03 | 1.42 ± 0.03
C=COCC(C)NN | C=C(C)NN.CC=O | 2.36 ± 0.02 | 0.12 ± 0.02
C=COC(COCC)SC | CC=O.CCO/C=C\SC | 1.94 ± 0.03 | 0.16 ± 0.03
CC(O)C1OO1 | CC=O.O=CO | 1.15 ± 0.09 | -3.13 ± 0.01
C=C(C)NC(=C)ONC(C)O | C=C(C)NC(=C)ON.CC=O | 1.98 ± 0.03 | 0.76 ± 0.03
CCOC(C)=C=C(N)CC | CC#CC(N)CC.CC=O | 2.14 ± 0.03 | 0.53 ± 0.03
C=CON1CCCC1(C)C#N | CC1(C#N)CCC=N1.CC=O | 1.41 ± 0.03 | -1.36 ± 0.03